Lowest calculated barriers found (electronic energies, gas phase; relative to separate molecules; machine-learned potential, ±4 kJ/mol)

**C#CCC1CN1.Oc1ccccc1**
- C=C(C[C@@H]1CN1)[C@@H]1C=CC=CC1=O: energy change -74 kJ/mol   barrier 142 kJ/mol  (addition)